Computed reactions, easiest found (gas phase, electronic energies; products apart; closed-shell steps only; machine-learned potential)

NCC(N)(CO)NO

| product | reaction energy (kcal/mol) | barrier (kcal/mol) | kind |
|---|---|---|---|
| NCC(N)(CO)[NH2+][O-] | 15.9 ± 0.6 | 50.6 ± 0.6 | [1,2] hydrogen shift |
| C=O.N=C(N)CN.O | -12.7 ± 0.6 | 61.1 ± 0.6 |  |
| N=C(CN)CO.NO | 18.1 ± 0.6 | 61.9 ± 0.6 |  |
| NCC(N)(O)NCO | -37.0 ± 0.6 | 65.5 ± 0.6 |  |
| NCNC(N)(O)CO | -34.2 ± 0.6 | 67.0 ± 0.6 |  |

CC1(/N=C(/Cl)N=O)CC[SiH2]S1

| product | reaction energy (kcal/mol) | barrier (kcal/mol) | kind |
|---|---|---|---|
| CC12CC[SiH2][S+]1O[N-]C(Cl)=N2 | 19.2 ± 0.8 | 27.9 ± 0.8 | ring closure (ring of 6) |
| C[C@]12CC[Si@H](ON=C(Cl)N1)S2 | -56.1 ± 0.8 | 47.4 ± 2.1 |  |

CN(N)C1CC1=S

| product | reaction energy (kcal/mol) | barrier (kcal/mol) | kind |
|---|---|---|---|
| CN(N)[C@]12C[C@H]1S2 | 3.7 ± 0.5 | 44.5 ± 0.6 |  |
| C=NN.SC1=CC1 | 26.4 ± 0.5 | 48.2 ± 0.5 |  |
| CN=N.SC1=CC1 | 28.6 ± 0.5 | 48.3 ± 0.5 |  |
| C/N=C1/CC1=S.N | -0.3 ± 0.5 | 58.7 ± 0.5 | loss of ammonia |
| CN(N)/C=C\C=S | -24.0 ± 0.5 | 63.1 ± 2.1 |  |
| C=NC1CC1=S.N | -8.3 ± 0.5 | 77.0 ± 0.5 | loss of ammonia |